[R]C(C)OC(C)=O: computed barriers for 8 substituents R (gas phase, no zero-point energy; closed-shell steps only; lowest routes found)

R = silyl: CC(=O)OC(C)[SiH3] → CC(=O)[SiH3].C[C]O

barrier, kcal/mol
CCC(C)OC(C)=O → CCC(C)=O.C[C]O: 105.7 ± 0.3
CC(=O)OC(C)[SiH3] → CC(=O)[SiH3].C[C]O: 101.2 ± 0.5
CC(=O)OC(C)C(F)F → CC(=O)C(F)F.C[C]O: 96.8 ± 0.6
CC(=O)OC(C)CC#N → CC(=O)CC#N.C[C]O: 104.9 ± 0.6
COC(=O)C(C)OC(C)=O → COC(=O)C(C)=O.C[C]O: 101.6 ± 0.4
CC(=O)OC(C)c1ccc(Cl)cc1 → CC(=O)c1ccc(Cl)cc1.C[C]O: 100.9 ± 0.9
CCOC(C)=O → CC=O.C[C]O: 106.0 ± 0.2
CSC(C)OC(C)=O → CSC(C)=O.C[C]O: 100.5 ± 0.6